Isomers, calculated energies in kcal/mol (gas phase, electronic energies; best shapes found; ±0.6 kcal/mol)

C=C(CC(F)C=O)S(C)=O  0
C[S+]1OC(F)C2C[C-]1CO2  20
C=C(CO/C=C/F)S(C)=O  22
C=C(CO/C=C/F)[S+]([CH2-])O  51

---

C=NC(O)CCC  0
CC/C=C/N(C)O  37
CCCC1ON1C  40

---

C#CC/C(C)=C/C=O  0
C#CCC1C=COC1  4
C=C=CC1C=CCO1  5
C1=C[C@H]2[C@@H]3OC[C@]23C1  7
C1=C[C@H]2CO[C@@H](C=1)C2  21

---

C=C(CCC=O)c1cccs1  0
c1csc([C@@]23CO[C@@H](C2)C3)c1  14
C=COCC(=C)c1cccs1  17

---

C=C(Br)CCC=O  0
CC1C=C(Br)CO1  1
C=COCC(=C)Br  19
C=C(Br)[CH-]/[O+]=C\C  56

---

CS/N=C1\CCC1C  0
CCC(C)=C=NSC  7
CSNC1=C(C)CC1  8

---

NOC(F)CCl  0
NOC(Cl)CF  6
NC(CF)OCl  6

---

O=[N+]([O-])C1COC=C(CF)C1  0
C=C(CF)CC(C=O)[N+](=O)[O-]  9
[O-][N+]1=C[C@H]2C[C@](CF)(CO2)O1  14
FCC12COC=CN(OC1)O2  27
C=C(CF)CO/C=C\[N+](=O)[O-]  28
C=C(CF)CO/[N+]([O-])=C\C=O  29
C=C(CF)CO/C=C\ON=O  30

---

C=C1OC(=C\Cl)/C1=N/C#CC  0
C=C=C1C(=O)C(Cl)N1C#CC  7
C=C1OC2=C1N(C#CC)C2Cl  72
CC#CN1C=C2OC(CCl)=C21  92

---

C=CCCC1C=CCO1  0
C=CCC(C=O)CC=C  1
C=CCO/C=C/C=C/C  11
C=CC/C=C/OCC=C  18